Loss of acetaldehyde, calculated barrier and reaction energy (gas phase, electronic energies; products apart; closed-shell steps only; from a machine-learned potential, ±0.8 kcal/mol)

barrier, reaction energy in kcal/mol
C#CSC(=C)C(=O)OC(C)O | C#CSC(=C)C(=O)O.CC=O | 22.6 | 14.4
C=N[C@](CF)(C(=O)Br)[C@H](C)O | C/N=C(\CF)C(=O)Br.CC=O | 50.1 | 15.3
C=C=C1CCS[C@H]([C@H](C)O)C1 | C=C=C1CCSCC1.CC=O | 94.7 | 15.1
CC(=O)C(N)N(C)C | CC=O.CN(C)C=N | 70.5 | 14.6
C=N[C@](CF)(C(=O)Br)[C@H](C)O | C/N=C(/CF)C(=O)Br.CC=O | 52.1 | 15.8
C#CC(=O)C#CC(=S)OCC | C#CC(=O)C=C=C=S.CC=O | 55.4 | 13.5